Easiest reactions found, calculated (gas phase, electronic energies; reactants and products apart)

Reactions of CC(C=N)C=O.CC(F)[SiH2]N

| product | reaction energy (kcal/mol) | barrier (kcal/mol) | kind |
|---|---|---|---|
| C[C@H](C=N)CO[Si@@H](N)[C@H](C)F | -48.7 ± 0.8 | 23.2 ± 0.8 | addition |
| C[C@H](F)[Si@@H](N)C[C@H](C=N)C=O.[H][H] | +4.2 ± 0.8 | 69.3 ± 0.8 |  |
| C[C@H](C=N)[C@H](O)[C@@](C)(F)[SiH2]N | -19.0 ± 0.8 | 71.3 ± 0.8 | addition |

---

Reactions of C=C=C(C)ONCl

| product | reaction energy (kcal/mol) | barrier (kcal/mol) | kind |
|---|---|---|---|
| CC#CC.O=NCl | -7.9 ± 0.5 | 28.3 ± 0.6 |  |
| CC#CCCl.N=O | +3.1 ± 2.1 | 41.5 ± 0.5 |  |